Lowest calculated barriers found (electronic energies, gas phase; products apart; closed-shell steps only; ±0.8 kcal/mol)

C=C/C=C(\CC)C(C)N(C)P

| product | barrier (kcal/mol) | reaction energy (kcal/mol) |
|---|---|---|
| C=CC/C(=C\C)CC.C=NP | 57 | 23 |
| C=C(/C=C\CC)C(C)N(C)P | 74 | 2 |

C=C([C@H](C)OCO)[Si@H](C)BC

| product | barrier (kcal/mol) | reaction energy (kcal/mol) |
|---|---|---|
| CB[SiH](C)/C(C)=C/C.O=CO | 45 | -10 |
| CB[Si@@H](C)[C@H]1COCO[C@H]1C | 67 | -11 |

C=C(C)/C=C(\OC=N)C(C)S

| product | barrier (kcal/mol) | reaction energy (kcal/mol) |
|---|---|---|
| C/C(=C/C(=O)C(C)S)CC=N | 41 | -12 |